Calculated reactions, lowest barriers found (electronic energies, gas phase; products in contact; closed-shell steps only; machine-learned potential, ±0.7 kcal/mol)

{
 "reactant": "CC(C)(C)O[N+](=O)CC=N",
 "reactions_kcal_mol": [
  {
   "product": "C[O+]=C(C)C.N=CCN=O",
   "barrier": 66.3,
   "reaction_energy": 1.1
  }
 ]
}